Easiest reactions found, calculated (gas phase, no zero-point energy; products apart; from a machine-learned potential, ±0.5 kcal/mol)

reaction, reaction energy, barrier (kcal/mol)
C=CCC(O)SN>>C=CC.NSC=O  8.4  46.1
C=CCC(O)SN>>OC1CCCNS1  -12.1  67.1
C=CCC(O)SN>>C=C/C=C/SN.O  9.9  68.4
C=CCC(O)SN>>C[C@@H]1C[C@H](SN)O1  6.5  70.3
C=CCC(O)SN>>NSC1CCCO1  -7.3  77.1
C=CCC(O)SN>>C[C@@H]1C[C@@H](O)SN1  -14.1  78.8
CCNCC(=N)C(O)CO>>C=O.CCNC/C(N)=C/O  25.1  38.8
CCNCC(=N)C(O)CO>>C=C(O)C(=N)CNCC.O  11.4  72.0
CCNCC(=N)C(O)CO>>CCNC/C(N)=C(\O)CO  5.4  75.2
CCNCC(=N)C(O)CO>>CCNCC(=N)/C=C/O.O  11.5  75.9
CCNCC(=N)C(O)CO>>CCNCC=N.O=CCO  22.5  103.5